Lowest calculated barriers found (gas phase, electronic energies; products apart; closed-shell steps only; from a machine-learned potential)

CC1=CPCN(C)C1
- CC1=C[P-]C[NH+](C)C1: barrier 43 ± 1 kcal/mol, ΔE 31 ± 1 kcal/mol  (hydrogen shift)
- C=C(C)C=P.C=NC: barrier 50 ± 1 kcal/mol, ΔE 34 ± 1 kcal/mol  (retro-[4+2] cycloaddition)
- CN1CP2CC2(C)C1: barrier 51 ± 2 kcal/mol, ΔE -4 ± 1 kcal/mol
- CC1C=PCN(C)C1: barrier 83 ± 2 kcal/mol, ΔE 1 ± 1 kcal/mol  ([1,3] hydrogen shift)

CSC(=C=O)C1=CC1C
- CSC(C(C)=O)=C1C=C1: barrier 72 ± 1 kcal/mol, ΔE -4 ± 1 kcal/mol  ([1,5] shift of a group)
- C=CC(=C)C(=C=O)SC: barrier 73 ± 1 kcal/mol, ΔE -31 ± 1 kcal/mol
- C=[S+]/C(=C/[O-])C1=CC1C: barrier 81 ± 2 kcal/mol, ΔE 23 ± 1 kcal/mol  ([1,4] hydrogen shift)
- CS[C@H]1C(=O)C[C@@H]2C=C12: barrier 91 ± 1 kcal/mol, ΔE 0 ± 1 kcal/mol

C=N[C@H]([C@H](C)O)N(C)CCN
- C/N=C/C(C)O.C/N=C/CN: barrier 45 ± 1 kcal/mol, ΔE 7 ± 1 kcal/mol
- C/N=C/C(C)O.C=NCCN: barrier 49 ± 1 kcal/mol, ΔE 10 ± 1 kcal/mol
- C/N=C/N(C)CCN.C=CO: barrier 51 ± 1 kcal/mol, ΔE 11 ± 1 kcal/mol
- C[C@@H]1OCN[C@H]1N(C)CCN: barrier 58 ± 1 kcal/mol, ΔE -9 ± 1 kcal/mol

O=C1CNCC1S
- O[C@]12CNC[C@H]1S2: barrier 38 ± 1 kcal/mol, ΔE 13 ± 1 kcal/mol
- [O-]C1=C(S)C[NH2+]C1: barrier 55 ± 1 kcal/mol, ΔE 35 ± 1 kcal/mol  (hydrogen shift)
- CNCC1SC1=O: barrier 72 ± 1 kcal/mol, ΔE 19 ± 1 kcal/mol
- OC1=C(S)CNC1: barrier 76 ± 1 kcal/mol, ΔE 8 ± 1 kcal/mol  ([1,3] hydrogen shift)
- OC1=CNCC1S: barrier 80 ± 1 kcal/mol, ΔE 11 ± 1 kcal/mol  ([1,3] hydrogen shift)
- O[C@]12CN1C[C@H]2S: barrier 84 ± 1 kcal/mol, ΔE 39 ± 1 kcal/mol

C=C(C)[Si](C)(C)N
- C=C(C)[Si]([CH2-])(C)[NH3+]: barrier 67 ± 1 kcal/mol, ΔE 56 ± 1 kcal/mol  ([1,3] hydrogen shift)
- C=CC.C[Si](C)=N: barrier 77 ± 1 kcal/mol, ΔE 51 ± 1 kcal/mol  (loss of propene)
- CC1(C)N[Si]1(C)C: barrier 78 ± 1 kcal/mol, ΔE 27 ± 1 kcal/mol
- C.C=C(C)[Si](C)=N: barrier 80 ± 1 kcal/mol, ΔE 47 ± 1 kcal/mol  (loss of methane)
- C=CC.C=[Si](C)N: barrier 84 ± 1 kcal/mol, ΔE 53 ± 1 kcal/mol  (loss of propene)

CC1C=NN=C1
- CC1=CN=NC1: barrier 28 ± 1 kcal/mol, ΔE 1 ± 1 kcal/mol  ([1,5] hydrogen shift)
- CC1C=CN=N1: barrier 44 ± 1 kcal/mol, ΔE 3 ± 1 kcal/mol  ([1,5] shift of a group)
- CC1[C]NN=C1: barrier 75 ± 1 kcal/mol, ΔE 27 ± 1 kcal/mol  ([1,2] hydrogen shift)